Calculated reactions, lowest barriers found (electronic energies, gas phase; relative to separate molecules; closed-shell steps only; ±0.6 kcal/mol)

reaction, barrier, reaction energy (kcal/mol)
CCC1=CC=NNC1 -> CCC1=CCN=[NH+][CH-]1 | 45.9 | 17.9
CCC1=CC=NNC1 -> CCC1C=CN=NC1 | 52.2 | 11.7
CCC1=CC=NNC1 -> CCC1=CNNC=C1 | 56.0 | 11.1
CCC1=CC=NNC1 -> CCC1=C[C]NNC1 | 79.7 | 39.5
C=C=C/C=C/O.S=NC1NO1 -> C=C=CC(CO)S/N=C1/NO1 | 22.6 | -31.8
CC(=O)C(=O)Cl.CSNC(C)=O -> C=C(OC(C)(O)NSC)C(=O)Cl | 31.9 | 10.2